Calculated start, saddle point and product (gas phase, electronic energies; machine-learned potential, ±0.03 eV)

OC1C=C1CBr → Br.C=C=CC=O (loss of hydrogen bromide)

Start (Å)
O 1.20 1.18 1.32
C 0.54 -0.04 1.06
C 1.15 -0.93 0.06
C 0.06 -0.32 -0.31
C -0.92 0.01 -1.35
Br -2.74 -0.31 -0.70
H 0.62 1.72 1.86
H 0.02 -0.44 1.93
H 1.98 -1.57 -0.17
H -0.80 -0.59 -2.24
H -0.88 1.07 -1.60

Saddle point (Å), 1.28 eV above the start
O 1.10 1.02 1.67
C 0.55 -0.06 1.08
C 1.27 -0.79 0.11
C 0.44 -0.45 -0.87
C -0.79 -0.09 -1.42
Br -2.57 -0.15 -0.21
H 0.41 1.53 2.10
H -0.50 -0.26 1.26
H 2.30 -1.11 0.09
H -1.13 -0.78 -2.18
H -0.83 0.94 -1.75

Product (Å), -0.68 eV from the start
O 0.21 0.26 2.13
C 0.02 0.11 0.94
C 1.10 -0.19 -0.01
C 0.82 -0.33 -1.29
C 0.51 -0.45 -2.55
Br -2.86 0.85 3.08
H -1.45 0.61 2.86
H -0.99 0.20 0.51
H 2.10 -0.29 0.38
H 0.24 -1.41 -2.96
H 0.52 0.42 -3.20

Bond lengths, start to saddle to product (Å; atoms in order): O1–H7 0.96, 0.96, 1.85; C2–C4 1.48, 1.99, 2.40; C5–Br6 1.95, 2.15, 6.68; Br6–H7 4.69, 4.13, 1.44


C=CP[C@@H](F)[C@H](C)CCC → C=C/P=C\C(C)CCC.F (loss of hydrogen fluoride)

Start (Å)
C 3.58 -1.75 1.36
C 2.57 -1.80 0.50
P 2.23 -0.42 -0.63
C 0.38 -0.41 -0.71
F -0.14 -1.71 -0.72
C -0.32 0.39 0.38
C 0.03 -0.09 1.78
C -1.84 0.39 0.18
C -2.33 0.87 -1.18
C -1.87 2.28 -1.54
H 3.81 -2.58 2.01
H 4.21 -0.86 1.43
H 1.94 -2.69 0.44
H 2.38 -1.14 -1.83
H 0.14 0.02 -1.69
H 0.05 1.42 0.27
H -0.22 -1.15 1.89
H 1.09 0.03 2.01
H -0.54 0.47 2.52
H -2.21 -0.61 0.37
H -2.26 1.04 0.96
H -3.42 0.84 -1.17
H -2.02 0.17 -1.96
H -0.79 2.33 -1.68
H -2.33 2.63 -2.46
H -2.13 2.98 -0.74

Saddle point (Å), 2.36 eV above the start
C 3.92 -1.26 1.19
C 2.70 -1.44 0.68
P 2.24 -0.65 -0.88
C 0.55 -0.12 -0.71
F -0.15 -1.80 -1.26
C -0.34 0.27 0.42
C -0.09 -0.46 1.73
C -1.82 0.20 0.05
C -2.23 0.88 -1.25
C -1.88 2.37 -1.30
H 4.25 -1.79 2.07
H 4.62 -0.57 0.74
H 2.02 -2.16 1.14
H 1.12 -1.73 -1.40
H 0.25 0.33 -1.65
H -0.07 1.33 0.56
H -0.26 -1.53 1.61
H 0.92 -0.30 2.11
H -0.80 -0.09 2.48
H -2.10 -0.85 0.01
H -2.38 0.65 0.88
H -3.31 0.77 -1.36
H -1.79 0.36 -2.10
H -0.80 2.53 -1.30
H -2.27 2.83 -2.21
H -2.30 2.90 -0.45

Product (Å), 0.31 eV from the start
C 3.84 -2.08 0.74
C 2.71 -1.37 0.80
P 2.28 -0.40 -0.66
C 0.82 0.39 -0.46
F -0.36 -2.26 -1.91
C -0.24 0.62 0.59
C 0.02 0.01 1.96
C -1.62 0.16 0.08
C -2.07 0.74 -1.26
C -2.10 2.26 -1.29
H 4.17 -2.69 1.57
H 4.46 -2.08 -0.15
H 2.10 -1.39 1.70
H 0.26 -1.65 -1.59
H 0.61 0.94 -1.37
H -0.29 1.70 0.71
H 0.02 -1.08 1.91
H 0.97 0.35 2.37
H -0.77 0.31 2.64
H -1.62 -0.93 0.02
H -2.35 0.44 0.84
H -3.07 0.35 -1.47
H -1.43 0.36 -2.06
H -1.11 2.69 -1.18
H -2.51 2.62 -2.23
H -2.72 2.65 -0.48

Bond lengths, start to saddle to product (Å; atoms in order): P3–H14 1.41, 1.65, 2.55; C4–F5 1.40, 1.90, 3.25; F5–H14 2.81, 1.28, 0.93


C=COC(C)(N)ON=S → C=COC(C)=[NH2+].O=N[S-] (dissociation)

Start (Å)
C -0.73 -2.68 -0.36
C -0.78 -1.35 -0.36
O 0.01 -0.63 0.50
C 0.38 0.68 0.16
C 1.78 0.67 -0.40
N -0.52 1.33 -0.71
O 0.54 1.35 1.47
N -0.45 1.46 2.36
S -1.93 0.94 2.05
H -0.01 -3.21 0.24
H -1.41 -3.23 -0.98
H -1.46 -0.78 -0.96
H 1.77 0.11 -1.33
H 2.15 1.68 -0.57
H 2.44 0.17 0.31
H -1.39 1.57 -0.27
H -0.09 2.15 -1.13

Saddle point (Å), 0.31 eV above the start
C -1.02 -2.68 -0.31
C -0.80 -1.45 0.12
O 0.49 -0.92 0.03
C 0.64 0.34 -0.31
C 2.04 0.81 -0.25
N -0.28 0.99 -1.01
O 0.19 1.21 1.65
N -0.79 1.94 1.91
S -2.27 1.63 1.18
H -0.23 -3.26 -0.78
H -1.99 -3.12 -0.19
H -1.52 -0.80 0.61
H 2.61 0.31 -1.04
H 2.09 1.89 -0.38
H 2.46 0.54 0.71
H -1.26 0.83 -0.75
H -0.07 1.96 -1.17

Product (Å), 0.21 eV from the start
C -0.77 -2.65 0.00
C -0.68 -1.33 -0.01
O 0.58 -0.78 -0.28
C 0.73 0.48 -0.58
C 2.15 0.86 -0.80
N -0.24 1.32 -0.68
O -0.46 0.64 2.15
N -1.60 1.00 2.42
S -2.65 1.37 1.09
H 0.09 -3.28 -0.19
H -1.72 -3.10 0.23
H -1.48 -0.64 0.21
H 2.65 0.10 -1.40
H 2.23 1.83 -1.27
H 2.64 0.89 0.18
H -1.22 1.24 -0.17
H 0.03 2.27 -0.89

Bond lengths, start to saddle to product (Å; atoms in order): C4–O7 1.48, 2.19, 2.98